Calculated relative energies of isomers, kJ/mol (gas phase, electronic energies; best shapes found; machine-learned potential, ±2 kJ/mol)

isomer,energy
C=C(SC)C(=O)C#N,0
C=C(C#CN=O)SC,361
CSC1=CC1=C=NO,414

---

isomer,energy
C[C@@H]1PC[C@]1(C)C(N)=O,0
C[C@]1(C(N)=O)C[C@]1(C)P,41
C[C@]1(C(=N)O)C[C@]1(C)P,90
CC(=P)C/C(C)=C(\N)O,109
CC(C)(P)C1(C)OC1=N,162

---

isomer,energy
CC(=N)C(=N)C=S,0
C=C(N)C(=N)C=S,10
C=C1NSCC1=N,21
N=C1C(=[NH2+])CC1[S-],204

---

isomer,energy
CC1NCOC1=O,0
C=CC(=O)OCN,35
C=CC1(O)NCO1,162
C=C=C(O)OCN,238

---

isomer,energy
C=CC(=O)OC(C)F,0
C=CC(=O)OCCF,37
C=C=C(O)OCCF,222

---

isomer,energy
C[Si](C)(CN)CC=O,0
C[Si]1(C)CCOC1N,18
C[Si](C)(C=N)CCO,40
C[Si](C)(C=O)CCN,43
C[SiH](C)CCOC=N,44
C=C[Si](C)(C)C(N)O,55
C[Si](C)=CCOCN,185

---

isomer,energy
C=CC(=O)NCCO,0
C=CC(=O)OCCN,9
C=CC1(O)NCCO1,51
OC1=CCNCCO1,71
C=C=C(O)OCCN,192
C=CC(=O)O[CH-]C[NH3+],244

---

isomer,energy
CCCN(C)C=P,0
CNCC(C)C=P,30
C[C@H]1CN(C)[C@@H]1P,49

---

isomer,energy
C=C(N)C(C)(C)C(=O)SC,0
COC(=S)C(C)(C)C(C)=N,45
C=C(N)C(C)(C)C(=S)OC,63
C=C1NC(S)(OC)C1(C)C,139
[CH-]=C([NH3+])C(C)(C)C(=S)OC,334

---

isomer,energy
C=C/C=C\CC(=O)OCC,0
CCOC(=O)/C=C/C1CC1,26
CCO/C(O)=C/C=C1CC1,162